Hydrogen transfer between molecules, calculated barrier and reaction energy (gas phase, electronic energies; relative to the pair in contact; products in contact; from a machine-learned potential)

barrier, reaction energy in kcal/mol
- COC(=O)/C=C/P(C)C.[CH2-]C#N → C=P(C)=C/C=C(/[O-])OC.CC#N: 12.7 ± 0.8, +4.7 ± 0.8
- COC(=O)/C=C/c1ccc(Cl)cc1.C[O-] → CO.COC(=O)/C=[C-]/c1ccc(Cl)cc1: 5.6 ± 1.1, +0.6 ± 1.1
- CC/C=C/C(=O)OC.C[S-] → C/C=C/C=C(/[O-])OC.CS: 13.5 ± 0.7, +7.1 ± 0.7
- COC(=O)/C=C\SC.C[O-] → CO.COC([O-])=C=CSC: 12.7 ± 0.7, +5.3 ± 0.7
- CO/C=C/C(=O)OC.[C-]#N → C#N.CO/[C-]=C/C(=O)OC: 22.6 ± 0.7, +22.1 ± 0.7
- COC(=O)/C=C/c1ccco1.C[O-] → CO.COC(=O)/C=C/c1cc[c-]o1: 0.5 ± 0.5, -3.4 ± 0.5
- COC(=O)/C=C\F.C[O-] → CO.COC(=O)/C=[C-]\F: 1.2 ± 0.6, -1.5 ± 0.6
- COC(=O)/C=C/C(C)=O.[OH-] → COC([O-])=C=CC(C)=O.O: 1.9 ± 0.4, -8.4 ± 0.4
- COC(=O)/C=C\SC.C[O-] → CO.[CH2-]S/C=C\C(=O)OC: 7.3 ± 0.7, +6.5 ± 0.7
- C=CC(=O)OC.[OH-] → C=C=C([O-])OC.O: 4.4 ± 0.3, -3.4 ± 0.3
- COC(=O)/C=C/C(C)C.[CH2-]C#N → CC#N.COC(=O)/C=[C-]/C(C)C: 21.1 ± 0.8, +15.3 ± 0.9
- COC(=O)/C=C/SC.[C-]#N → C#N.COC(=O)/C=[C-]/SC: 18.4 ± 0.7, +17.5 ± 0.7
- COC(=O)/C=C\Cl.[CH2-]C#N → CC#N.COC(=O)/C=[C-]\Cl: 9.9 ± 0.7, -0.3 ± 0.7
- COC(=O)/C=C/CN.[C-]#N → C#N.CO/C([O-])=C\C=C\N: 17.7 ± 0.7, +7.4 ± 0.7
- C=C(C)/C=C/C(=O)OC.[CH2-]C#N → C=C(C)C=C=C([O-])OC.CC#N: 13.0 ± 0.8, +0.5 ± 0.8
- COC(=O)/C=C\N.[C-]#N → C#N.CO/C([O-])=C\C=N: 7.8 ± 0.7, +6.1 ± 0.7